Calculated start, saddle point and product (gas phase, no zero-point energy; ±0.6 kcal/mol)

C#CCN/N=C(\N)S → C#CCNNC(N)=S ([1,3] hydrogen shift)

Start (Å)
C -0.52 -3.24 -0.22
C -0.06 -2.34 0.44
C 0.44 -1.24 1.27
N -0.08 0.08 0.91
N 0.38 0.41 -0.40
C 0.03 1.59 -0.74
N -0.76 2.43 0.02
S 0.49 2.22 -2.32
H -0.91 -4.03 -0.81
H 0.18 -1.42 2.31
H 1.52 -1.19 1.20
H -1.10 0.02 0.87
H -0.66 2.24 1.01
H -0.71 3.41 -0.22
H 1.13 1.10 -2.66

Saddle point (Å), 22.9 kcal/mol above the start
C 0.10 -3.25 -0.52
C 0.22 -2.30 0.22
C 0.30 -1.14 1.11
N -0.58 -0.03 0.73
N -0.19 0.48 -0.54
C -0.06 1.78 -0.65
N -0.29 2.66 0.33
S 0.41 2.09 -2.27
H 0.00 -4.08 -1.18
H 0.03 -1.44 2.12
H 1.32 -0.76 1.13
H -1.52 -0.41 0.62
H -0.49 2.29 1.25
H -0.08 3.63 0.20
H 0.17 0.51 -1.88

Product (Å), -13.5 kcal/mol from the start
C 0.42 -3.02 -0.58
C 0.38 -2.11 0.20
C 0.28 -0.95 1.10
N -0.79 -0.02 0.72
N -0.64 0.45 -0.60
C -0.10 1.68 -0.81
N -0.05 2.48 0.27
S 0.42 2.13 -2.32
H 0.47 -3.83 -1.26
H 0.08 -1.28 2.12
H 1.22 -0.39 1.10
H -1.69 -0.48 0.77
H -0.45 2.16 1.14
H 0.24 3.43 0.13
H -0.45 -0.23 -1.33

Changing bonds at start, saddle and product (Å; atoms numbered as listed): S8–H15 1.34, 1.65, 2.70; N5–H15 2.48, 1.38, 1.01